Calculated reaction energies (gas phase, electronic energies; products apart; ±0.6 kcal/mol)

CC[C@@H]1C=N[C@H](O)S1

| product | reaction energy (kcal/mol) | kind |
|---|---|---|
| CCC(S)/C=N\C=O | 7.8 |  |
| CCC(C=N)SC=O | 7.4 |  |
| CC/C(S)=C/N=C/O | 6.2 |  |
| CCC(C=S)/N=C/O | 12.1 |  |
| C=C.OC1NC=CS1 | 30.2 | loss of ethylene |